Loss of methane: 10 computed examples (gas phase, no zero-point energy; products apart; closed-shell steps only; from a machine-learned potential)

barrier, reaction energy in kcal/mol
C/C(=C/O)C(C)N/N=N/S>>C.C/C(C=O)=C/N/N=N/S  62.2 ± 0.7  3.3 ± 0.7
CO[C@@]1(C)C(C)=C[C@@H](C)[C@H]1C>>C.COC1=C(C)C=C(C)C1C  75.3 ± 0.4  14.7 ± 0.4
CC/C(CO)=C(/C)CCl>>C.C=C(CO)/C(C)=C/Cl  82.5 ± 0.6  16.5 ± 0.6
CC/C(=N\O)OC=N>>C.C=C(N=O)OC=N  83.7 ± 0.6  39.2 ± 0.6
C=CC(C=O)OC/C=C/S(C)(=O)=O>>C.C=CC(C=O)O/C=C/C=S(=O)=O  94.5 ± 0.9  30.1 ± 0.9
CPC(C)(O)OC(C)C>>C.C/P=C(\O)OC(C)C  95.5 ± 0.6  12.4 ± 0.6
C=N[C@@H](F)[C@@H](C)O>>C.C=NC(F)C=O  97.6 ± 2.1  18.9 ± 0.5
C=CC(OC)OC/C=C\Cl>>C.C=CC(=O)OC/C=C\Cl  98.9 ± 0.7  -20.9 ± 0.7
CC(N)(F)/N=C/F>>C.N=C(F)/N=C/F  105.2 ± 0.5  19.3 ± 0.5
CCNSOC(Cl)=C=O>>C.C=NSOC(Cl)=C=O  110.1 ± 0.6  24.9 ± 0.6